Retro-[2+2] cycloaddition, calculated (gas phase, electronic energies; products apart; closed-shell steps only)

(reaction energy; kcal/mol)
- CC1(C)CSC1OCN → C=S.CC(C)=COCN: +29.4 ± 0.6
- CCC1=NC(=O)C1(N)F → CCC#N.NC(F)=C=O: +25.8 ± 0.6
- CC[C@@]1(C)CS[C@]1(O)[SiH2]C → C=S.CC/C(C)=C(\O)[SiH2]C: +29.6 ± 0.7
- C=CS[C@@H]1C[C@@H](Br)N1 → C=CBr.C=CSC=N: +15.1 ± 0.6
- CC[C@@H]1ON[C@@H]1F → CCC=O.N=CF: -35.9 ± 0.5
- NC1CCCC12CCC2 → C=C.C=C1CCCC1N: +22.0 ± 0.6
- C#CC1CC(=O)S1 → C#CC=S.C=C=O: +39.0 ± 0.5
- C=C1OCC1OC → C=C=COC.C=O: +25.9 ± 0.3
- COC(=C=S)N1[C@@H](C)O[C@@H]1N → C/C=N\C(=C=S)OC.NC=O: -7.6 ± 0.8
- CC1SNN1C → CC=S.CN=N: +1.4 ± 0.5
- CC1OCO1 → C=O.CC=O: -0.1 ± 0.2
- COC(=C=S)N1[C@@H](C)O[C@@H]1N → CC=O.COC(=C=S)/N=C/N: -3.8 ± 0.8